Computed reactions, easiest found (gas phase, electronic energies; products apart; ±0.03 eV)

reaction, barrier, reaction energy (eV)
CC[C@@]1(Cl)OC[C@H](F)S1 >> C/C=C1/OCC(F)S1.Cl  1.48  +0.71
CC[C@@]1(Cl)OC[C@H](F)S1 >> CCC1(Cl)OC=CS1.F  2.56  +0.41
CC[C@@]1(Cl)OC[C@H](F)S1 >> CCC(=O)SC(F)CCl  2.88  -0.27
CC[C@@]1(Cl)OC[C@H](F)S1 >> C/C=C(\Cl)SC(F)CO  3.32  +0.61